Computed reactions, easiest found (gas phase, electronic energies; products apart; closed-shell steps only; machine-learned potential)

reaction, barrier, reaction energy (kcal/mol)
C#CN=C=C(C)C(=C)C >> CC1=C2N=C=CCC12C  48.1 ± 0.6  35.6 ± 0.7
C#CN=C=C(C)C(=C)C >> C#CC/C(C)=C(/C)C#N  51.0 ± 0.6  -35.1 ± 0.6
C#CN=C=C(C)C(=C)C >> C#C/N=C1\CC1=C(C)C  71.8 ± 0.6  16.9 ± 0.6
C=C1CCCC(Cl)C1=O >> ClC1CCCC2=C1OC2  56.7 ± 0.6  29.6 ± 0.6
C=C1CCCC(Cl)C1=O >> C=C1CCC=CC1=O.Cl  57.3 ± 0.6  12.3 ± 0.6
C=C1CCCC(Cl)C1=O >> CC(=C=O)CC/C=C/Cl  71.1 ± 0.6  25.9 ± 0.6
C=C1CCCC(Cl)C1=O >> CC(=C=O)CC/C=C\Cl  72.6 ± 0.6  25.1 ± 0.6
C=C1CCCC(Cl)C1=O >> C[C@@]12CCC[C@]1(Cl)C2=O  77.2 ± 2.1  22.8 ± 0.6
C=C1CCCC(Cl)C1=O >> C=CCC(=C)/C(O)=C\Cl  79.1 ± 0.6  33.7 ± 0.6
C=C1CCCC(Cl)C1=O >> C=C(C=O)CC/C=C\Cl  86.2 ± 0.7  24.6 ± 0.6
C#CSCCC#COCC >> C#CSCCC=C=O.C=C  34.5 ± 0.7  -10.5 ± 0.7
C#CSCCC#COCC >> C=C=S.C=CC#COCC  40.4 ± 0.7  7.3 ± 0.7
C#CSCCC#COCC >> C#CSCCC(=C=O)CC  58.4 ± 2.2  -36.6 ± 0.7
C#CSCCC#COCC >> C#CSCCC#CO.C=C  62.8 ± 0.7  19.4 ± 0.7